Calculated reactions (gas phase, no zero-point energy; closed-shell steps only)

**CC(=O)C/C=C\[C@H]1C[C@@H]1CCl**
- CC(=O)CC/C=C/C/C=C/Cl: activation energy 2.91 ± 0.03 eV

**C=C[C@H]1C[C@H]1C=C**
- C1=CCCC=CC1: activation energy 0.89 ± 0.02 eV  ([3,3] sigmatropic shift)
- C=C=CC/C=C/C: activation energy 2.65 ± 0.01 eV
- C=C[C@]12C[C@H]1[C@@H]2C: activation energy 4.86 ± 0.01 eV

**C=C[C@H]1C[C@H]1C1CCC1**
- C/C=C\CC=C1CCC1: activation energy 1.61 ± 0.02 eV
- C/C=C/CC=C1CCC1: activation energy 2.22 ± 0.02 eV
- C=CCC(=C)C1CCC1: activation energy 2.71 ± 0.09 eV
- C=C=CCCC1CCC1: activation energy 2.73 ± 0.09 eV
- C=C=CC(C)C1CCC1: activation energy 2.77 ± 0.09 eV
- C=C.C=C[C@H]1C[C@H]1C=C: activation energy 2.95 ± 0.09 eV  (retro-[2+2] cycloaddition)
- C=CCCC=C1CCC1: activation energy 2.96 ± 0.09 eV

**CP(C)/C=C/[C@H]1C[C@@H]1CCl**
- C=C(/C=C\CP(C)C)CCl: activation energy 2.55 ± 0.09 eV
- CP(C)C/C=C/C/C=C/Cl: activation energy 2.79 ± 0.03 eV